Computed reactions, easiest found (gas phase, no zero-point energy; ±3 kJ/mol)

**COC[C@@H](O)B1S[C@H]1C#CN**

| product | barrier (kJ/mol) | reaction energy (kJ/mol) | kind |
|---|---|---|---|
| COCC(O)[BH-]1[S+]=C1C#CN | 188 | 53 | [1,2] hydrogen shift |
| COCC(O)B(S)C=C=C=N | 189 | -43 |  |